Lowest calculated barriers found (electronic energies, gas phase; reactants and products apart)

**C=C(C)OCC.FC1(Br)NO1**
1. CCOC(C)(Br)CNC(=O)F; activation energy 6.1 ± 0.8 kcal/mol; reaction energy -100.1 ± 0.8 kcal/mol

---

**CNC1=C(F)CC1C**
1. C=C(F)/C(=C/C)NC; activation energy 34.3 ± 0.6 kcal/mol; reaction energy -6.5 ± 0.6 kcal/mol
2. C=C(F)/C(=C\C)NC; activation energy 39.1 ± 0.6 kcal/mol; reaction energy -6.2 ± 0.6 kcal/mol
3. CCCC(F)=C=NC; activation energy 97.0 ± 0.6 kcal/mol; reaction energy 7.4 ± 0.6 kcal/mol

---

**[BH3-]C1CCC1=[N+](C)C**
1. B[C@@H]1CC[C@H]1N(C)C; activation energy 5.7 ± 0.6 kcal/mol; reaction energy -7.8 ± 0.6 kcal/mol
2. BC1(N(C)C)CCC1; activation energy 15.2 ± 0.6 kcal/mol; reaction energy -4.8 ± 0.6 kcal/mol

---

**C/C=C(/Br)OC(C)CC**
1. C=CCC.CCC(=O)Br; activation energy 38.8 ± 0.6 kcal/mol; reaction energy 0.1 ± 0.6 kcal/mol
2. CC[C@@H](C)[C@H](C)C(=O)Br; activation energy 58.1 ± 2.1 kcal/mol; reaction energy -24.4 ± 0.6 kcal/mol
3. C/C=C(\O)Br.C/C=C/C; activation energy 61.2 ± 0.6 kcal/mol; reaction energy 17.5 ± 0.6 kcal/mol
4. C/C=C(\O)Br.C/C=C\C; activation energy 62.8 ± 0.6 kcal/mol; reaction energy 18.6 ± 0.6 kcal/mol
5. CC[C@@H](C)[C@@H](C)C(=O)Br; activation energy 67.5 ± 2.1 kcal/mol; reaction energy -23.5 ± 0.6 kcal/mol